Isomers by computed energy, eV (gas phase, electronic energies; best shapes found; machine-learned potential)

NC12CCOC1=NSN2  0.00
N=C(CC=O)/C(N)=N\S  0.24 ± 0.09
NC12NSNC1=CCO2  0.61 ± 0.09
N=C1CCOC1(N)N=S  1.03 ± 0.09
N[C@]12CCO[C@]13NN3S2  1.84 ± 0.09

C=C[C-](C#N)[S+]=N  0.00
C=C=C(C#N)SN  0.02 ± 0.02
C#CC(=C=N)SN  1.06 ± 0.02

CC1=COCC(N)C1=S  0.00
CC1=COCC(N)=C1S  0.17 ± 0.03
CC1=C([S-])C(N)C=[O+]C1  1.96 ± 0.03

N[C@@H]1C[C@@H]2CCO[C@H]1CC2  0.00
C=CO[C@H]1CCCC[C@H]1N  0.35 ± 0.03
C=COC(C=N)CCCC  1.10 ± 0.03

NOC1CN=C1C(=O)O  0.00
NOC(C=C=O)CN=O  2.25 ± 0.03
NOC1CN(O)C1=C=O  2.72 ± 0.03
OC1=C2C(CN2O)ON1  2.90 ± 0.03
NOC(C#CO)CN=O  3.62 ± 0.03

C/C=N/CC=N  0.00
C/N=C(/C)C=N  0.04 ± 0.02
C=N/C(C)=C/N  0.13 ± 0.02
C=N/C(C)=C\N  0.13 ± 0.02
CC1=NCC1N  0.26 ± 0.02
C=C1NCC1N  0.48 ± 0.02

C=C[C@]1(N(C)O)COC[C@@H]1C  0.00
C=CC(CO)(C(=C)C)N(C)O  0.40 ± 0.03
C=C(C)[C@]1(N(C)O)CO[C@@H]1C  0.54 ± 0.03

CN[C@@H](N)[C@@H](C)C(C)=S  0.00
CN[C@@H](N)[C@@H](C)[C@H]1CS1  0.11 ± 0.03
C=C(S)[C@H](C)[C@H](N)NC  0.19 ± 0.03

C=C(NP)C(=S)NSC  0.00
C=C(NP)/C(S)=N\SC  0.42 ± 0.03
CS/N=C(S)\C(C)=N/P  0.42 ± 0.03
CS/N=C1/SC1(C)NP  0.67 ± 0.03
CS/N=C(S)\C(C)=[NH+]/[PH-]  1.09 ± 0.03

C=C1OC(C)=CN=C1O  0.00
C=C/C=N\C(=O)C(C)=O  0.27 ± 0.03
C=C1OC(C)C=NC1=O  0.35 ± 0.03
C=C/C=N\C(=O)C(=C)O  0.41 ± 0.03
C#CC(=O)/N=C\C(C)O  1.55 ± 0.03